Isomers, calculated energies in kJ/mol (gas phase, no zero-point energy; best shapes found; machine-learned potential)

| isomer | energy |
|---|---|
| CC1CC(=O)C(=C=S)S1 | 0 |
| O=C1CCCSC1=C=S | 15 ± 3 |
| CC1C=C(O)C(=C=S)S1 | 54 ± 3 |
| C=CCC(=O)C(S)=C=S | 84 ± 3 |
| C=CCC(=O)C(=S)C=S | 104 ± 3 |
| C=CSC(=C=S)C(=C)O | 138 ± 3 |
| CC1CC2=C(S1)C(=S)O2 | 164 ± 3 |

| isomer | energy |
|---|---|
| CC1CNC(=O)N1 | 0 |
| CC1CN=C(O)N1 | 67 ± 2 |
| CC(N)CN=C=O | 74 ± 2 |

| isomer | energy |
|---|---|
| O=NO[C@H]1CCC[C@@H]1Br | 0 |
| O=CC(Br)CCCN=O | 20 ± 3 |
| O=CCCCC(Br)N=O | 25 ± 3 |

| isomer | energy |
|---|---|
| C=C1CCC(O)OBS1 | 0 |
| O[C@H]1CC[C@@]2(BO1)CS2 | 32 ± 3 |
| OC1CC/C(=C/S)BO1 | 47 ± 3 |
| CCC1(BOC=O)CS1 | 50 ± 3 |
| OC1CC=C(CS)BO1 | 54 ± 3 |
| O=CCCC1(BO)CS1 | 55 ± 3 |

| isomer | energy |
|---|---|
| CC(C)/N=C1\CCN1 | 0 |
| CC(C)NC1=NCC1 | 1 ± 2 |
| CC(C)NC1=CCN1 | 62 ± 2 |
| C=[NH+]C(=C)[N-]C(C)C | 164 ± 2 |

| isomer | energy |
|---|---|
| C=CC(=C)CC=C=CC | 0 |
| C=C1C[C@H](C#CC)[C@@H]1C | 15 ± 2 |
| C=C1CC(C)=C=CC1C | 27 ± 2 |
| CC1=C=CC(C)C12CC2 | 154 ± 8 |